Calculated start, saddle point and product (gas phase, electronic energies; ±0.6 kcal/mol)

CC(C)C#C/C=C/Br → CC(C)=C=C=CCBr ([1,5] hydrogen shift)

Start (Å)
C -1.7 -0.2 -1.4
C -1.0 0.8 -0.5
C -0.4 2.0 -1.4
C 0.1 0.2 0.3
C 1.0 -0.4 0.9
C 2.0 -1.0 1.6
C 1.8 -2.0 2.5
Br 3.2 -2.9 3.4
H -1.1 -0.6 -2.1
H -2.2 -1.0 -0.8
H -2.5 0.3 -1.9
H -1.7 1.3 0.2
H 0.1 2.7 -0.7
H -1.2 2.5 -1.9
H 0.3 1.6 -2.1
H 3.0 -0.7 1.4
H 0.8 -2.4 2.7

Saddle point (Å), 70.5 kcal/mol above the start
C -1.5 -0.5 -0.8
C -0.3 0.4 -0.6
C -0.6 1.8 -0.8
C 1.0 -0.1 -1.0
C 2.0 -0.6 -0.5
C 2.1 -0.8 0.9
C 0.9 -1.1 1.4
Br 0.7 -1.0 3.3
H -1.9 -0.4 -1.8
H -1.2 -1.6 -0.7
H -2.2 -0.2 -0.1
H 0.1 -0.1 0.7
H 0.3 2.4 -0.6
H -1.3 2.1 -0.1
H -0.9 2.1 -1.8
H 2.9 -0.5 1.5
H 0.2 -1.9 1.1

Product (Å), 5.0 kcal/mol from the start
C -2.1 0.7 -1.0
C -0.6 1.0 -0.9
C -0.1 2.2 -1.7
C 0.2 0.2 -0.2
C 1.0 -0.5 0.5
C 1.8 -1.3 1.2
C 1.3 -2.4 2.0
Br 1.5 -2.1 3.9
H -2.4 0.5 -2.0
H -2.4 -0.2 -0.3
H -2.7 1.5 -0.6
H 0.3 -2.6 1.8
H 0.9 2.3 -1.6
H -0.6 3.1 -1.4
H -0.4 2.0 -2.7
H 2.9 -1.0 1.3
H 1.9 -3.3 1.8

Bond lengths, start to saddle to product (Å; atoms in order): C2-H12 1.09, 1.50, 4.56; C7-H12 5.26, 1.44, 1.08